Loss of water: 10 computed examples (gas phase, electronic energies; closed-shell steps only)

(barrier; kJ/mol)
CC1=C(Cl)N(S)SN1O → Cc1ns[n+]([S-])c1Cl.O: 72 ± 3
CC(O)(Br)C(O)O → CC(O)(Br)C=O.O: 198 ± 2
CSC(CO)C(=O)F → C=C(SC)C(=O)F.O: 234 ± 2
CNC(O)CC(C)(N)N → C/N=C/CC(C)(N)N.O: 249 ± 3
CC(C=O)CC/C=N/O → CC(C=O)CCC#N.O: 262 ± 3
CC(=O)C#CCCO → C=CC#CC(C)=O.O: 267 ± 1
CC[C@H]([C@H](O)Br)C(C)(C)O → CCC(=C(C)C)C(O)Br.O: 291 ± 3
CCCC(C)(O)C(C)=O → CC/C=C(\C)C(C)=O.O: 305 ± 2
COC(=O)C(C)(O)C(C)=O → C=C(C(C)=O)C(=O)OC.O: 307 ± 2
CC/C(=C/CO)SC → C=C=C(CC)SC.O: 324 ± 2